Calculated reactions, lowest barriers found (gas phase, electronic energies; reactants and products apart; closed-shell steps only)

CC(N)(N)/C=C/C=O

| product | barrier (kJ/mol) | reaction energy (kJ/mol) | kind |
|---|---|---|---|
| CC(=N)/C=C/C=O.N | 246 ± 2 | 49 ± 2 | loss of ammonia |
| C=C(N)/C=C/C=O.N | 307 ± 2 | 47 ± 2 | loss of ammonia |
| CC(N)(N)C=C=CO | 307 ± 2 | 103 ± 2 | [1,3] hydrogen shift |
| C=CC=O.CC(=N)N | 321 ± 2 | 43 ± 2 |  |

F[C@]12NC[C@H]1O2.NC1=C=CN=C1

| product | barrier (kJ/mol) | reaction energy (kJ/mol) | kind |
|---|---|---|---|
| NC1=CN=C[C@H]1[C@@]12CN[C@]1(F)O2 | 71 ± 9 | -367 ± 9 | addition |
| NC1=C2[C@H]([C@@H]3N[C@]4(F)O[C@H]34)N2C1 | 300 ± 9 | -1 ± 9 |  |